Loss of hydrogen chloride, calculated (electronic energies, gas phase; products apart; closed-shell steps only; machine-learned potential, ±0.02 eV)

(barrier, reaction energy; eV)
CC(CNO)C(=O)Cl → CC1CNOC1=O.Cl: 1.05, -0.04
C/C=N/[C@@H](Cl)[C@@H](C)CC=O → C/C=N/C=C(\C)CC=O.Cl: 1.53, 0.66
OC(Cl)C1=NOCCC1 → Cl.O=CC1=NOCCC1: 1.59, 0.41
CC(CNO)C(=O)Cl → CC(=C=O)CNO.Cl: 1.69, 1.32
ClC1CCCCS1 → C1=CSCCC1.Cl: 1.94, 0.73
C[C@@]1(Cl)CC[SiH2][C@@H]1Cl → C=C1CC[SiH2]C1Cl.Cl: 2.09, 0.91
CC[C@@H](Cl)[C@@H](N)CN → CC/C=C(\N)CN.Cl: 2.33, 0.62
N[C@@H]1C(=O)C[C@H]1Cl → Cl.N/C=C/C=C=O: 2.36, 0.65
C/C=C(/Cl)CC(C)(C)O → CC=C=CC(C)(C)O.Cl: 2.91, 1.32
CC(C)ON(C)C(=O)Cl → CC1CC(=O)N(C)O1.Cl: 3.10, 0.04